Computed reactions and their energies (gas phase, electronic energies; reactants and products apart; closed-shell steps only)

CCC(=S)N=S.NC=O
1. CC/C(S)=N/SNC=O; energy change -127 ± 9 kJ/mol
2. CC/C(=N/S)SNC=O; energy change -104 ± 9 kJ/mol
3. CCC(=S)NSOC=N; energy change -89 ± 9 kJ/mol

CNC#CSC(=O)O
1. C[NH+]=C=C[S-].O=C=O; energy change 4 ± 2 kJ/mol
2. C/N=C\[C]SC(=O)O; energy change 127 ± 2 kJ/mol

C=NC(=N)CC.OC/C=C/NO
1. CCC1=NC[C@@H](CO)[C@H](NO)N1; energy change -195 ± 4 kJ/mol
2. CCC(=N)NCC(/C=C/O)NO; energy change -132 ± 4 kJ/mol

CC(=O)C#COC1C=N1
1. CC(=O)C(=C=O)C1C=N1; energy change -185 ± 3 kJ/mol
2. C1=CN=1.CC(O)=C=C=O; energy change 131 ± 3 kJ/mol
3. CC(=C=C=O)OC1C=N1; energy change -69 ± 3 kJ/mol
4. [C-]#[N+]COC#CC(C)=O; energy change -57 ± 3 kJ/mol
5. C=C(O)C#COC1C=N1; energy change 53 ± 3 kJ/mol

C=C(C)CCC(=O)OC
1. C=C1CCC(O)(OC)C1; energy change 48 ± 2 kJ/mol
2. COC1(O)CC=C(C)C1; energy change 34 ± 2 kJ/mol
3. C=C(C)C/C=C(\O)OC; energy change 111 ± 2 kJ/mol
4. C=C(C)CC=C=O.CO; energy change 177 ± 2 kJ/mol
5. CCC1(C)CCC(=O)O1; energy change -90 ± 2 kJ/mol

CC(=O)C1(Br)CC1
1. CC1=C(Br)CCO1; energy change -14 ± 2 kJ/mol
2. C=C(O)C1(Br)CC1; energy change 57 ± 2 kJ/mol
3. C[C@@]1(O)[C@H]2C[C@]21Br; energy change 136 ± 2 kJ/mol
4. Br.CC(=O)C1=CC1; energy change 192 ± 2 kJ/mol
5. BrC1CC1.C=C=O; energy change 131 ± 2 kJ/mol

C=C(F)c1ccno1.C=NC#CCl
1. C=NC1=C(Cl)CC(F)=C2ON=CC12; energy change -188 ± 4 kJ/mol
2. FC1=C2ON=CC2CN(C#CCl)C1; energy change -37 ± 4 kJ/mol
3. C=NC1=C(Cl)N2C=CC1(C(=C)F)O2; energy change -2 ± 4 kJ/mol

C=CCC(C)OC(=O)CC(=C)C
1. C=C(C)CC(=O)O.C=CCC=C; energy change 81 ± 2 kJ/mol

CC1=CNC(C=N)C1=C=O
1. CC1=C(C=O)C(C=N)N=C1; energy change -47 ± 3 kJ/mol

BC(=C)CC=C.COCNO
1. BC(=C)CC(C)ONCOC; energy change -77 ± 3 kJ/mol
2. BC(=C)CC(C)N(O)COC; energy change -93 ± 3 kJ/mol

N=CCC(N)Br
1. Br.N=C/C=C/N; energy change 69 ± 2 kJ/mol
2. C=CN.N=CBr; energy change 107 ± 2 kJ/mol
3. N=CC(N)CBr; energy change 23 ± 2 kJ/mol
4. N/C=C/C(N)Br; energy change 6 ± 2 kJ/mol

CS[C@@H]1CO[C@H](O)O1
1. CSC(CO)OC=O; energy change -12 ± 2 kJ/mol
2. CSC(O)COC=O; energy change -20 ± 2 kJ/mol